Computed reactions, easiest found (gas phase, electronic energies; products apart; closed-shell steps only; from a machine-learned potential, ±0.03 eV)

Reactions of NCOC1(CN)CCO1

| product | barrier (eV) | reaction energy (eV) |
|---|---|---|
| C=N.NCC1(O)CCO1 | 2.39 | 0.63 |
| NCC1=CCO1.NCO | 3.07 | 1.18 |
| NCO/C(=C/CO)CN | 4.31 | -0.22 |

---

Reactions of CO[C@](C)(CN=O)[C@H](N)O

| product | barrier (eV) | reaction energy (eV) |
|---|---|---|
| COC(C)(C=O)CN=O.N | 1.72 | 0.61 |
| COC(C)(C=N)CN=O.O | 2.77 | 0.69 |